Computed reactant, transition state and product (gas phase, electronic energies; ±3 kJ/mol)

C=CC(O)(C=O)CN → C=C/C(O)=C/O.C=N

Reactant (Å):
C 1.34 1.30 -1.50
C 0.68 1.40 -0.35
C -0.04 0.26 0.34
O -0.81 0.76 1.41
C 1.00 -0.69 0.89
O 1.05 -1.00 2.05
C -0.96 -0.51 -0.64
N -1.76 -1.55 -0.04
H 1.84 2.16 -1.92
H 1.41 0.37 -2.06
H 0.63 2.34 0.18
H -0.49 0.31 2.20
H 1.71 -1.11 0.15
H -1.62 0.23 -1.08
H -0.36 -0.93 -1.45
H -1.18 -2.31 0.30
H -2.26 -1.18 0.76

Transition state (Å), 155 kJ/mol above it:
C 1.30 1.50 -1.50
C 0.71 1.65 -0.30
C 0.31 0.56 0.57
O -0.68 0.86 1.47
C 0.93 -0.66 0.69
O 0.45 -1.56 1.52
C -1.10 -0.98 -0.78
N -1.58 -1.68 0.21
H 1.62 2.36 -2.06
H 1.48 0.53 -1.92
H 0.51 2.64 0.08
H -0.65 0.14 2.12
H 1.78 -0.90 0.06
H -1.59 -0.08 -1.14
H -0.32 -1.41 -1.39
H -0.66 -1.93 0.94
H -2.33 -1.20 0.70

Product (Å), at +92 kJ/mol:
C 1.77 1.76 -1.21
C 1.20 1.81 -0.00
C 0.62 0.67 0.69
O -0.45 0.98 1.49
C 1.10 -0.59 0.62
O 0.51 -1.63 1.29
C -1.95 -1.46 -1.12
N -2.03 -1.50 0.15
H 2.22 2.64 -1.64
H 1.79 0.85 -1.78
H 1.13 2.75 0.53
H -0.61 0.22 2.05
H 2.02 -0.81 0.09
H -2.77 -1.17 -1.77
H -1.00 -1.73 -1.59
H -0.43 -1.69 1.01
H -2.95 -1.22 0.47

Bond lengths, start to saddle to product (Å; atoms in order): C3–C7 1.55, 2.48, 3.80; N8–H16 1.01, 1.20, 1.83; O6–H16 3.12, 1.30, 0.98


CO[C@H]1C[C@@H]1/C=C/C#N → CO/C=C/C/C=C/C#N

Reactant (Å):
C -1.09 0.56 -0.30
C -0.28 -0.70 -0.21
C -0.27 0.26 0.94
C 0.95 1.01 1.27
C 1.61 1.81 0.42
O -0.94 -1.90 -0.00
C -1.45 -2.42 -1.21
C 2.82 2.48 0.80
N 3.80 3.02 1.09
H -0.76 1.35 -0.95
H -2.16 0.46 -0.19
H 0.63 -0.76 -0.80
H -0.84 -0.09 1.79
H 1.36 0.87 2.26
H 1.26 2.01 -0.58
H -0.65 -2.66 -1.91
H -2.14 -1.72 -1.68
H -1.99 -3.34 -0.96

Transition state (Å), 240 kJ/mol above it:
C -0.28 -0.49 0.26
C -0.46 -1.88 0.26
C 0.25 0.27 1.42
C 0.97 1.47 1.29
C 1.46 1.98 0.12
O -1.19 -2.57 -0.64
C -1.59 -1.88 -1.80
C 2.13 3.23 0.08
N 2.67 4.26 0.03
H -0.25 0.03 -0.70
H -1.14 0.11 0.84
H -0.23 -2.48 1.14
H 0.06 -0.14 2.39
H 1.13 2.04 2.20
H 1.40 1.44 -0.81
H -0.72 -1.53 -2.37
H -2.22 -1.03 -1.54
H -2.15 -2.59 -2.40

Product (Å), at -43 kJ/mol:
C -0.72 -0.29 0.24
C -0.50 -1.61 0.17
C -0.39 0.49 1.47
C 0.71 1.49 1.31
C 1.50 1.58 0.23
O -0.75 -2.44 -0.87
C -1.29 -1.83 -2.03
C 2.54 2.56 0.15
N 3.39 3.34 0.06
H -1.13 0.25 -0.60
H -1.28 1.02 1.82
H -0.09 -2.16 1.00
H -0.12 -0.19 2.28
H 0.87 2.18 2.13
H 1.38 0.92 -0.61
H -0.60 -1.08 -2.42
H -2.25 -1.36 -1.81
H -1.42 -2.62 -2.75

Changing bonds at start, saddle and product (Å; atoms numbered as listed): C1–H11 1.08, 1.20, 2.14; C2–C3 1.50, 2.54, 2.47; C3–H11 2.21, 1.51, 1.09